Calculated reaction path (gas phase, no zero-point energy; from a machine-learned potential, ±3 kJ/mol)

C=CCC(Cl)N(N)SCC → C=C/C=C\N(N)SCC.Cl (loss of hydrogen chloride)

23
reactant, positions in Å
C -0.373 2.329 -1.205
C 0.254 1.223 -1.601
C 1.563 0.778 -1.025
C 1.737 -0.695 -0.691
Cl 1.579 -1.702 -2.230
N 0.919 -1.192 0.364
N 1.360 -2.434 0.912
S -0.765 -1.196 0.068
C -1.311 -0.104 1.390
C -2.826 0.001 1.313
H 0.014 2.938 -0.398
H -1.289 2.654 -1.678
H -0.146 0.632 -2.415
H 2.358 1.014 -1.736
H 1.770 1.334 -0.107
H 2.770 -0.869 -0.401
H 1.549 -3.085 0.152
H 2.231 -2.254 1.396
H -0.986 -0.523 2.340
H -0.845 0.870 1.244
H -3.195 0.660 2.097
H -3.139 0.409 0.352
H -3.294 -0.975 1.439

23
transition state, 139 kJ/mol above the reactant
C -0.130 2.624 -1.107
C 0.241 1.380 -1.418
C 1.529 0.793 -0.959
C 1.682 -0.267 -0.036
Cl 2.097 -1.651 -2.600
N 0.837 -1.207 0.322
N 1.334 -2.448 0.811
S -0.826 -1.202 -0.078
C -1.459 -0.309 1.357
C -2.964 -0.180 1.182
H 0.475 3.251 -0.466
H -1.045 3.044 -1.497
H -0.370 0.778 -2.074
H 1.889 -0.075 -1.822
H 2.341 1.507 -0.869
H 2.701 -0.469 0.274
H 1.766 -2.896 0.000
H 2.062 -2.244 1.486
H -1.208 -0.863 2.259
H -0.985 0.672 1.380
H -3.386 0.368 2.022
H -3.205 0.361 0.269
H -3.441 -1.158 1.140

23
product, 53 kJ/mol relative to the reactant
C 0.162 2.865 -1.590
C 0.161 1.610 -1.117
C 1.343 1.011 -0.524
C 1.561 -0.222 -0.007
Cl 2.364 -1.331 -3.199
N 0.751 -1.344 0.109
N 1.275 -2.451 0.819
S -0.914 -1.330 -0.095
C -1.485 -0.513 1.417
C -2.996 -0.368 1.326
H 1.050 3.482 -1.549
H -0.725 3.295 -2.031
H -0.737 1.016 -1.187
H 2.005 -0.474 -2.311
H 2.213 1.655 -0.477
H 2.558 -0.423 0.363
H 2.004 -2.873 0.257
H 1.682 -2.135 1.693
H -1.198 -1.124 2.272
H -1.000 0.460 1.490
H -3.383 0.107 2.225
H -3.278 0.244 0.471
H -3.477 -1.340 1.223

Changing bonds at start, saddle and product (Å; atoms numbered as listed): C3–H14 1.09, 1.28, 2.42; C4–Cl5 1.85, 2.94, 3.47; Cl5–H14 2.87, 1.77, 1.29


CC(CNN)C(N)=C=O → C[C@@H]1CN[NH2+][C@]1(N)[C-]=O (ring closure (ring of 5))

20
reactant, positions in Å
C -0.015 1.131 1.779
C -0.237 0.339 0.492
C 0.039 -1.156 0.732
N -0.799 -2.123 0.028
N -0.739 -1.864 -1.415
C 0.585 0.943 -0.621
N 0.345 2.311 -0.992
C 1.474 0.241 -1.292
O 2.258 -0.378 -1.900
H -0.139 2.197 1.597
H -0.727 0.826 2.546
H 0.994 0.962 2.159
H -1.287 0.439 0.195
H -0.103 -1.370 1.793
H 1.085 -1.394 0.516
H -1.758 -1.896 0.272
H 0.192 -2.169 -1.688
H -1.344 -2.571 -1.822
H 1.159 2.899 -0.888
H -0.009 2.400 -1.934

20
transition state, 135 kJ/mol above the reactant
C 0.740 1.114 1.622
C -0.148 0.312 0.677
C -0.091 -1.184 0.962
N -0.871 -1.909 -0.050
N -0.558 -1.234 -1.281
C 0.219 0.499 -0.780
N -0.447 1.495 -1.449
C 1.673 0.316 -1.128
O 2.032 -0.732 -1.666
H 0.748 2.167 1.350
H 0.375 1.022 2.645
H 1.766 0.757 1.573
H -1.188 0.647 0.793
H -0.480 -1.433 1.948
H 0.944 -1.527 0.903
H -1.849 -1.706 0.124
H 0.316 -1.609 -1.666
H -1.313 -1.311 -1.948
H -0.985 2.142 -0.896
H 0.088 1.945 -2.173

20
product, 92 kJ/mol relative to the reactant
C 0.874 1.087 1.509
C -0.156 0.286 0.732
C -0.152 -1.208 1.037
N -0.881 -1.843 -0.079
N -0.421 -1.056 -1.202
C 0.030 0.320 -0.784
N -0.669 1.325 -1.509
C 1.617 0.373 -1.250
O 1.958 -0.751 -1.636
H 0.893 2.123 1.173
H 0.638 1.076 2.573
H 1.873 0.684 1.363
H -1.160 0.674 0.960
H -0.636 -1.474 1.973
H 0.867 -1.596 1.040
H -1.863 -1.601 0.030
H 0.530 -1.446 -1.543
H -1.100 -1.024 -1.954
H -1.278 1.884 -0.927
H 0.011 1.939 -1.949

Bond lengths, start to saddle to product (Å; atoms in order): N5–C6 3.20, 1.96, 1.51